Calculated reactions, lowest barriers found (gas phase, electronic energies; products in contact; from a machine-learned potential, ±1.4 kJ/mol)

# NC1=C(S)CCC1

| product | barrier (kJ/mol) | reaction energy (kJ/mol) |
|---|---|---|
| [NH2+]=C1CCCC1[S-] | 153 | 82 |
| N=C1CCC[C-]1[SH2+] | 268 | 243 |
| N=C1CCCC1S | 311 | 8 |
| CCCC(S)=C=N | 428 | 115 |

# C#CCC(C)([O-])OC

| product | barrier (kJ/mol) | reaction energy (kJ/mol) |
|---|---|---|
| COC(C)=O.[CH-]=C=C | 79 | 48 |
| COC1(C)C[C-]=CO1 | 86 | 38 |
| [CH-]=C(CC(C)=O)OC | 101 | 35 |
| CO/C=[C-]\CC(C)=O | 125 | 61 |
| [C-]#CCC(C)(O)OC | 134 | 40 |
| [CH-]=C=CC(C)(O)OC | 150 | 57 |
| C#CCC([CH2-])(O)OC | 198 | 146 |
| COC1(C)CO1.[C-]#C | 229 | 191 |
| C#CCC(C)=O.[CH2-]O | 316 | 210 |
| COCC(C)=O.[C-]#C | 363 | 105 |